[1,2] hydrogen shift: 12 computed examples (gas phase, electronic energies; closed-shell steps only; machine-learned potential)

(reaction energy, barrier; eV)
- CC1=NCCCC1C1=[S+][BH2-]1 → CC1=NCCC[C@@H]1[C@H]1BS1: -0.78 ± 0.03, 1.21 ± 0.03
- CNNC#CC(=O)CN → C/[NH+]=N\C=C=C([O-])CN: +1.25 ± 0.09, 2.76 ± 0.03
- CC1=C=CPNC1 → CC1=[C-]C=P[NH2+]C1: +1.00 ± 0.02, 2.25 ± 0.02
- C=NCC([BH2-][C@@H]1C[C@H]1CF)=C=[NH2+] → C=NC[C@@H](B[C@@H]1C[C@H]1CF)[C]N: -0.18 ± 0.04, 0.58 ± 0.04
- [BH3-][N+]#CCN → [BH3-]/N=C/C=[NH2+]: +1.38 ± 0.02, 2.80 ± 0.02
- CC1=C[SiH2]C(=O)N1C → CC1=[N+](C)C([O-])=[SiH]C1: +1.35 ± 0.02, 2.42 ± 0.02
- O=CCC1C(=O)OC([O-])=C1C(F)F → O=C1OC([O-])=C(C(F)F)C1C[C]O: +2.08 ± 0.04, 3.72 ± 0.04
- C/C(CO)=[O+]\C(F)(F)F → CC(C=[OH+])OC(F)(F)F: -0.17 ± 0.03, 0.70 ± 0.03
- CC1=C[C@@](C)(/C=N/P)O[C@H]1C → CC1=C[C@@](C)(/C=[NH+]/[PH-])O[C@H]1C: +0.63 ± 0.03, 2.37 ± 0.03
- COCC1CC=CN=N1 → COCC1=[NH+][N-]C=CC1: +0.19 ± 0.03, 2.46 ± 0.03
- COC/[N+](C)=C\[BH2-]S → COCN(C)CBS: -0.68 ± 0.02, 0.33 ± 0.02
- CN1CCC(C)(O)C1 → C[NH+]1[CH-]CC(C)(O)C1: +2.55 ± 0.02, 3.54 ± 0.02